Computed activation energies (gas phase, no zero-point energy; relative to the pair in contact; closed-shell steps only; from a machine-learned potential, ±0.018 eV)

**C#CC/C=N/C.[Br-]**

| product | barrier (eV) | kind |
|---|---|---|
| C/N=C/CBr.[C-]#C | 2.77 | substitution at carbon |

---

**C=NCCCl.[Br-]**

| product | barrier (eV) | kind |
|---|---|---|
| C=NCCBr.[Cl-] | 0.89 | substitution at carbon |
| C=CN=C.Cl.[Br-] | 1.48 | loss of hydrogen chloride |

---

**C=NCS.[Cl-]**

| product | barrier (eV) | kind |
|---|---|---|
| C=NCCl.[SH-] | 1.27 |  |
| CS.[C-]#[NH+].[Cl-] | 3.84 | loss of methanethiol |